Calculated barriers (electronic energies, gas phase; closed-shell steps only; from a machine-learned potential)

reaction, barrier (kcal/mol)
O=S(Cl)(CC1CC1)=[O+]CO -> C=CCCS(=O)(Cl)=[O+]CO | 70.7 ± 0.7
C[C@@]12CC[C@@H]1N2C(=O)N=O -> C=C1CCC1/N=C(\O)N=O | 36.0 ± 2.1
C[C@@]12CC[C@@H]1N2C(=O)N=O -> CC1=CCC1/N=C(\O)N=O | 38.5 ± 2.1
C[C@@]12CC[C@@H]1N2C(=O)N=O -> CC1(/N=C(\O)N=O)C=CC1 | 41.8 ± 2.1
C[C@@]12CC[C@@H]1N2C(=O)N=O -> C[C@]12[C@@H]3C[C@H]1N(O)C(=O)N32 | 53.4 ± 2.2
C[C@@]12CC[C@@H]1N2C(=O)N=O -> C=C1CCC1NC(=O)N=O | 53.5 ± 2.1